Reactions found by calculation (gas phase, electronic energies; reactants and products apart; from a machine-learned potential, ±4 kJ/mol)

reactant: C=NC(C)(S)[NH2:1].FCO[C:2]1=[N:3]C1
product: C=N[C@](C)(S)[NH:1][C@:2]1(OCF)C[NH:3]1
bonds: broken N1–H4; formed N1–C2, H4–N3
barrier: 121 kJ/mol
reaction energy: -119 kJ/mol

reactant: C=NC(C)(S)[NH2:1].FC[O:2][C:3]1=NC1
product: C=NC(C)(S)[NH:1][C:3]1=NC1.FC[OH:2]
bonds: broken N1–H4, O2–C3; formed N1–C3, H4–O2
barrier: 154 kJ/mol
reaction energy: -25 kJ/mol